Calculated reaction energies (gas phase, no zero-point energy; reactants and products apart; closed-shell steps only)

**SC1(Cl)ONS1**

| product | reaction energy (kcal/mol) | kind |
|---|---|---|
| N=S.O=C(S)Cl | -28 ± 2 | retro-[2+2] cycloaddition |
| Cl.S=C1ONS1 | -6 ± 1 | loss of hydrogen chloride |
| S=C(Cl)ONS | -14 ± 1 |  |
| ONSC(=S)Cl | -21 ± 1 |  |
| N=O.S=C(S)Cl | 5 ± 1 | retro-[2+2] cycloaddition |

**C[C@@H]1C[C@@]1(C)[C@@H](C)N**

| product | reaction energy (kcal/mol) | kind |
|---|---|---|
| CC(C)=C(C)C(C)N | -4 ± 1 |  |

**O[C@@]1(F)[C@@H]2N[C@@H]21.S=CCC1=CC1**

| product | reaction energy (kcal/mol) | kind |
|---|---|---|
| F[C@]1(O[C@@H]2C[C@H]2CC=S)[C@@H]2N[C@@H]21 | -38 ± 1 | addition |

**C=C(C#N)C1OCCO1**

| product | reaction energy (kcal/mol) | kind |
|---|---|---|
| C/C(C#N)=C\OCC=O | 1 ± 1 |  |
| N#CC1(C=O)CCCO1 | -10 ± 1 |  |
| C=C=C=NCCOC=O | 28 ± 1 |  |
| C=C1[C]N[C@@H]2CO[C@H]1O2 | 36 ± 1 |  |
| C=C1C(=N)[C@@H]2CO[C@H]1O2 | 6 ± 1 |  |

**[BH3-][N+]#C/C=C\NC(C)=O**

| product | reaction energy (kcal/mol) | kind |
|---|---|---|
| B/N=C1\C=CNC(C)O1 | -12 ± 1 |  |
| [BH3-][N+]#C/C=C\NC(=C)O | 22 ± 1 | [1,3] hydrogen shift |
| [BH3-][N+](=C=CC=N)C(C)=O | 40 ± 1 | [1,5] shift of a group |

**CN1CC(CO)=C1C=C=O**

| product | reaction energy (kcal/mol) | kind |
|---|---|---|
| C=C(CO)/C(C=C=O)=N/C | -18 ± 1 | ring opening |
| C=C1CN(C)/C1=C/C(=O)O | -35 ± 1 | [1,5] shift of a group |
| CN1CC(=C/O)/C1=C\C=O | -22 ± 1 | [1,5] hydrogen shift |
| CN1CC2=C1CC(=O)OC2 | -19 ± 1 |  |
| C=[N+]1CC(CO)=C1/C=C/[O-] | 27 ± 1 | [1,5] hydrogen shift |
| C[NH+]1CC(CO)=C1C#C[O-] | 24 ± 1 | [1,3] hydrogen shift |

**C=C(C)/C(=C\N)C(C)CC=S**

| product | reaction energy (kcal/mol) | kind |
|---|---|---|
| CC(C)=C(C=N)C(C)CC=S | -2 ± 1 | [1,5] hydrogen shift |
| CC1=C([C@@H](C)CC=S)[C@H](N)C1 | 8 ± 1 | ring closure (ring of 4) |

**CC(C)=C[C@@H]1C[C@@H](C)C1=O**

| product | reaction energy (kcal/mol) | kind |
|---|---|---|
| C=C(C)[C@H]1[C@@H]2C[C@@H](C)[C@@]21O | 23 ± 1 |  |
| C=CC=C(C)C.CC=C=O | 24 ± 1 | retro-[2+2] cycloaddition |
| C=C(C)/C=C/CC(C)C=O | 0 ± 1 |  |
| CC(C)=C[C@@H]1C[C@]1(C)C=O | 5 ± 1 |  |

**CC[C@@H]1[C@@H](O)O[C@]1(C)F**

| product | reaction energy (kcal/mol) | kind |
|---|---|---|
| CC[C@H](C=O)[C@](C)(O)F | -10 ± 1 |  |
| CC(=O)F.CC/C=C/O | 5 ± 1 | retro-[2+2] cycloaddition |
| C=C1O[C@H](O)[C@H]1CC.F | 22 ± 1 | loss of hydrogen fluoride |
| CC/C=C(/C)F.O=CO | 3 ± 1 | retro-[2+2] cycloaddition |

**C[C@@]12C[C@H](F)C[C@@H]1S2**

| product | reaction energy (kcal/mol) | kind |
|---|---|---|
| CC1=C(S)CC(F)C1 | -1 ± 1 |  |
| CC1=C[C@H](F)C[C@@H]1S | 1 ± 1 |  |
| C=C1C[C@H](F)C[C@@H]1S | 7 ± 1 |  |
| C[C@]1(S)C=C[C@@H](F)C1 | 4 ± 1 |  |
| C[C@@]12C=CC[C@@H]1S2.F | 13 ± 1 | loss of hydrogen fluoride |
| C[C@@H]1C[C@@H](F)CC1=S | -1 ± 1 |  |

**CCC(=N)N(C)C1(C)C=C1**

| product | reaction energy (kcal/mol) | kind |
|---|---|---|
| CC/C(=N/C)NC1C=C1C | -3 ± 1 | [3,3] sigmatropic shift |
| CCC#N.CNC1(C)C=C1 | 12 ± 1 |  |
| CC.CN(C#N)C1(C)C=C1 | 16 ± 1 | loss of ethane |

**C/C(=N\O)N(C)C**

| product | reaction energy (kcal/mol) | kind |
|---|---|---|
| [CH2-]/[N+](C)=C(/C)NO | 47 ± 1 | [1,4] hydrogen shift |
| CC(N[O-])=[N+](C)C | 15 ± 1 | [1,2] hydrogen shift |
| C=C([N-]O)[NH+](C)C | 48 ± 1 | [1,3] hydrogen shift |
| C.C[N+](C)=C=N[O-] | 43 ± 1 | loss of methane |